Computed barriers and reaction energies (gas phase, no zero-point energy; reactants and products apart; closed-shell steps only)

reactant: CC=[C:1]=C/C(O)=C\[CH3:2]
product: C/C=[CH:1]\C=C(\O)C=[CH2:2]
bonds: broken C2–H3; formed C1–H3
barrier: 32.2 ± 0.3 kcal/mol
reaction energy: -12.9 ± 0.3 kcal/mol

reactant: CC=[C:1]=C/C(O)=[CH:2]\C
product: C/C=[C:1]1\C=C(O)[CH:2]1C
bonds: formed C1–C2
barrier: 39.9 ± 0.3 kcal/mol
reaction energy: -5.2 ± 0.3 kcal/mol

reactant: C/C=[C:3](\[CH:2]=C=[CH:1]C)[OH:4]
product: CC=[C:3]=[O:4].C[CH2:1]C#[CH:2]
bonds: broken C2–C3, O4–H5; formed C1–H5
barrier: 53.7 ± 0.4 kcal/mol
reaction energy: +22.7 ± 0.3 kcal/mol

reactant: C/[CH:4]=[C:3](/O)C=[C:2]=C[CH3:1]
product: C[CH2:4][C:3]1(O)C=[C:2]1C=[CH2:1]
bonds: broken C1–H5; formed C2–C3, C4–H5
barrier: 55.3 ± 0.4 kcal/mol
reaction energy: +18.9 ± 0.3 kcal/mol

* * *

reactant: S=NC#[C:1][CH2:2]Cl
product: [S-][N+]#C/[CH:1]=[CH:2]\Cl
bonds: broken C2–H3; formed C1–H3
barrier: 30.3 ± 2.0 kcal/mol
reaction energy: -36.8 ± 2.0 kcal/mol

reactant: ClC[C:3]#C[N:2]=[S:1]
product: ClC[C:3](C#[N:2])=[S:1]
bonds: broken S1–N2; formed S1–C3
barrier: 52.6 ± 2.1 kcal/mol
reaction energy: -57.2 ± 2.0 kcal/mol

reactant: S=N[C:1]#C[CH2:2][Cl:3]
product: S=N[C:1](=C=[CH2:2])[Cl:3]
bonds: broken C2–Cl3; formed C1–Cl3
barrier: 56.3 ± 2.1 kcal/mol
reaction energy: -1.7 ± 2.0 kcal/mol

* * *

reactant: CC(C)([CH2:1][Cl:2])[C:3](F)=C=[NH:4]
product: CC1(C)[CH2:1][C:3]1(F)C#[N:4].[ClH:2]
bonds: broken C1–Cl2, N4–H5; formed C1–C3, Cl2–H5
barrier: 59.4 ± 0.6 kcal/mol
reaction energy: -5.6 ± 0.6 kcal/mol

reactant: CC(C)(CCl)[C:1](F)=[C:2]=[NH:3]
product: CC(C)(CCl)[C:1]1(F)[CH:2]=[N:3]1
bonds: broken N3–H4; formed C1–N3, C2–H4
barrier: 64.9 ± 0.6 kcal/mol
reaction energy: +2.3 ± 0.6 kcal/mol

reactant: C[C:2](C(F)=C=N)([CH3:1])[CH2:3][Cl:4]
product: C[C:2](C(F)=C=N)([CH2:3][CH3:1])[Cl:4]
bonds: broken C1–C2, C3–Cl4; formed C1–C3, C2–Cl4
barrier: 67.2 ± 0.6 kcal/mol
reaction energy: -0.1 ± 0.6 kcal/mol

reactant: C[C:1](C)(C(F)=C=[NH:3])[CH2:2]Cl
product: C[C:1](C)=C(F)C#[N:3].Cl[CH3:2]
bonds: broken C1–C2, N3–H4; formed C2–H4
barrier: 77.1 ± 0.6 kcal/mol
reaction energy: -9.1 ± 0.6 kcal/mol

reactant: C[C:1](CCl)(C(F)=[C:3]=N)[CH3:2]
product: C/[C:1](CCl)=C(\F)[C:3](=N)[CH3:2]
bonds: broken C1–C2; formed C2–C3
barrier: 84.5 ± 0.7 kcal/mol
reaction energy: -18.4 ± 0.6 kcal/mol

* * *

reactant: C1N[C:2]2=[N:3]OC12.CC(Br)C[SH:1]
product: C[C@H](Br)C[S:1][C@@:2]12NC[C@@H]1O[NH:3]2
bonds: broken S1–H4; formed S1–C2, H4–N3
barrier: 26.6 ± 0.9 kcal/mol
reaction energy: -44.1 ± 0.8 kcal/mol

* * *

reactant: CC/[N:1]=C/[CH:2](Cl)[C:3](N)(CC)[NH2:4]
product: CC[C:3](N)=[NH:4].CC[NH:1]/C=[CH:2]/Cl
bonds: broken C2–C3, N4–H5; formed N1–H5
barrier: 36.0 ± 0.8 kcal/mol
reaction energy: +15.1 ± 0.8 kcal/mol

reactant: CC/N=C/C(Cl)[C:1](CC)([NH2:2])[NH2:3]
product: CC/N=C/C(Cl)[C:1](CC)=[NH:3].[NH3:2]
bonds: broken C1–N2, N3–H4; formed N2–H4
barrier: 56.7 ± 0.8 kcal/mol
reaction energy: +12.4 ± 0.8 kcal/mol

reactant: CCC(N)(N)[CH:2](Cl)/C=[N:1]/CC
product: CCC(N)(N)/[C:2](Cl)=C\[NH:1]CC
bonds: broken C2–H3; formed N1–H3
barrier: 63.9 ± 0.8 kcal/mol
reaction energy: +4.6 ± 0.8 kcal/mol

* * *

reactant: BC/C(=C\N)[C@H:1]1[CH2:2][C@@H:3]1N
product: BCC(=C\N)/[C:1]([CH3:2])=[CH:3]\N
bonds: broken C1–H4, C2–C3; formed C2–H4
barrier: 69.5 ± 2.1 kcal/mol
reaction energy: -12.7 ± 0.6 kcal/mol

reactant: BC/[C:1](=C\[NH2:2])[C@H]1C[C@@H]1N
product: BC[C@@H:1](C=[NH:2])[C@H]1C[C@@H]1N
bonds: broken N2–H3; formed C1–H3
barrier: 71.8 ± 0.6 kcal/mol
reaction energy: -0.8 ± 0.6 kcal/mol